Calculated reactions and barriers (gas phase, electronic energies; relative to separate molecules; products apart, ions in contact; closed-shell steps only)

reactant: C([CH2:1]C(C[CH:3]=[CH2:4])c1ccco1)=[O:2]
product: C1=[CH:1][C@@H](c2ccco2)C[C@H:3]([CH3:4])[O:2]1
bonds: broken C1-H5; formed O2-C3, C4-H5
reaction energy: -45 ± 2 kJ/mol
barrier: 211 ± 2 kJ/mol

reactant: O=CC[CH:1](C[CH:2]=[CH2:3])c1occ[cH:4]1
product: O=CC[C:1]1=C2OC=C[CH:4]2[CH2:3][CH2:2]C1
bonds: broken C1-H5; formed C2-H5, C3-C4
reaction energy: -24 ± 2 kJ/mol
barrier: 285 ± 2 kJ/mol

reactant: C=C[CH2:1][CH:2](c1ccco1)[CH2:3]C=O
product: C=C[CH3:1].O=C/[CH:3]=[CH:2]\c1ccco1
bonds: broken C1-C2, C3-H4; formed C1-H4
reaction energy: +78 ± 2 kJ/mol
barrier: 404 ± 2 kJ/mol


reactant: C/[O+]=[C:1](/C[SiH3:3])[OH:2]
product: C/[O+]=[CH:1]/C[SiH2:3][OH:2]
bonds: broken C1-O2, Si3-H4; formed C1-H4, O2-Si3
reaction energy: -85 ± 2 kJ/mol
barrier: 187 ± 2 kJ/mol

reactant: [SiH3]C/[C:1]([OH:2])=[O+:3]/[CH3:4]
product: [OH:2][CH3:4].[SiH3]C[C:1]#[O+:3]
bonds: broken C1-O2, O3-C4; formed O2-C4
reaction energy: +82 ± 2 kJ/mol
barrier: 239 ± 2 kJ/mol

reactant: C/[O+]=C(/[CH2:1][SiH3:3])[OH:2]
product: C/[O+]=C(/[CH3:1])[O:2][SiH3:3]
bonds: broken C1-Si3, O2-H4; formed C1-H4, O2-Si3
reaction energy: -89 ± 2 kJ/mol
barrier: 246 ± 2 kJ/mol

reactant: C/[O+]=C(/[CH2:1][SiH3])[OH:2]
product: CO/C(=[CH:1]/[SiH3])[OH2+:2]
bonds: broken C1-H3; formed O2-H3
reaction energy: +187 ± 2 kJ/mol
barrier: 342 ± 2 kJ/mol


reactant: O[C:2]([C@H]1CCNO[C@H]1C[OH:3])=[O:1]
product: O[C:2]1([OH:1])[C@H]2CCNO[C@H]2C[O:3]1
bonds: broken O3-H4; formed O1-H4, C2-O3
reaction energy: +22 ± 3 kJ/mol
barrier: 174 ± 3 kJ/mol

reactant: O=C(O)[C@H]1CCNO[C@H:1]1[CH2:2][OH:3]
product: O=C(O)C1CCNO[C:1]1=[CH2:2].[OH2:3]
bonds: broken C1-H4, C2-O3; formed O3-H4
reaction energy: +50 ± 3 kJ/mol
barrier: 311 ± 3 kJ/mol


reactant: BrCC[C:1]1=[CH:2][S:3]1
product: BrCC[CH:1]=[C:2]=[S:3]
bonds: broken C1-S3, C2-H4; formed C1-H4
reaction energy: -113 ± 2 kJ/mol
barrier: 141 ± 9 kJ/mol

reactant: BrC[CH2:1][C:2]1=C[S:3]1
product: BrC[CH:1]=[C:2]=C[SH:3]
bonds: broken C1-H4, C2-S3; formed S3-H4
reaction energy: -60 ± 2 kJ/mol
barrier: 173 ± 2 kJ/mol

reactant: C1=C([CH2:3][CH2:2][Br:1])S1
product: C1=C([CH:3]=[CH2:2])S1.[BrH:1]
bonds: broken Br1-C2, C3-H4; formed Br1-H4
reaction energy: +70 ± 2 kJ/mol
barrier: 246 ± 2 kJ/mol


reactant: Cn1oc(=O)[cH:2][n:1]1.SC[CH2:4]C(Br)=[CH2:3]
product: CN1OC(=O)[CH:2]([CH2:3]/C(Br)=[CH:4]/CS)[NH:1]1
bonds: broken C4-H5; formed N1-H5, C2-C3
reaction energy: -38 ± 4 kJ/mol
barrier: 152 ± 4 kJ/mol

reactant: Cn1oc(=O)[cH:2][n:1]1.SC[CH2:4]C(Br)=[CH2:3]
product: CN1OC(=O)[CH2:2][N:1]1[CH2:3]/C(Br)=[CH:4]/CS
bonds: broken C4-H5; formed N1-C3, C2-H5
reaction energy: -13 ± 4 kJ/mol
barrier: 190 ± 4 kJ/mol


reactant: C=[C:3]([C:2](O)(C=[CH2:1])CC1CC1)[OH:4]
product: C=[C:3]=[O:4].O/[C:2](=C\[CH3:1])CC1CC1
bonds: broken C2-C3, O4-H5; formed C1-H5
reaction energy: +51 ± 2 kJ/mol
barrier: 218 ± 2 kJ/mol

reactant: C=CC(O)(CC1CC1)C(=[CH2:1])[OH:2]
product: C=CC(O)(CC1CC1)C([CH3:1])=[O:2]
bonds: broken O2-H3; formed C1-H3
reaction energy: -56 ± 2 kJ/mol
barrier: 243 ± 2 kJ/mol

reactant: C=C[C:1](C(=C)O)([OH:2])[CH2:3]C1CC1
product: C1CC1[CH3:3].C=C[C:1](C(=C)O)=[O:2]
bonds: broken C1-C3, O2-H4; formed C3-H4
reaction energy: +23 ± 2 kJ/mol
barrier: 345 ± 2 kJ/mol

reactant: C=C[C:1](O)(CC1CC1)[C:2](=C)[OH:3]
product: C=C[CH:1](O)CC1CC1.C=[C:2]=[O:3]
bonds: broken C1-C2, O3-H4; formed C1-H4
reaction energy: +76 ± 2 kJ/mol
barrier: 393 ± 2 kJ/mol